[3,3] sigmatropic shift, calculated barrier (gas phase, no zero-point energy; closed-shell steps only; machine-learned potential, ±0.6 kcal/mol)

(barrier; kcal/mol)
- CC1C=CN(C)OC1=C=O → C/N=C/[C@H]1C(=O)C(=O)[C@@H]1C: 10.4
- C=C[C@H]1CC[C@@]1(C)N=N → C/C1=N/NC/C=C/CC1: 29.8
- C=C(S)C(C)(CN)SC=N → C/C(CN)=C(\S)CNC=S: 35.7
- C#CCON=O → C=C=CON=O: 51.8
- CC(C)=C=C1CCOC1=C=O → CC1(C)C#CCCOC#CO1: 56.2
- N=C1CC=CSC1 → C=C1CC(C=S)N1: 60.9